Calculated barriers (gas phase, electronic energies; machine-learned potential, ±3 kJ/mol)

Reactions of C=C1COC(Br)(CF)C1

| product | barrier (kJ/mol) |
|---|---|
| Br.C=C1C=C(CF)OC1 | 141 |
| Br.C=C1CO/C(=C/F)C1 | 153 |
| C=C(CBr)CC(=O)CF | 195 |
| C=C(CO)C/C(Br)=C\F | 343 |
| C=C1C=C(CF)[OH+]C1.[Br-] | 346 |


Reactions of C=C=NOCNC

| product | barrier (kJ/mol) |
|---|---|
| C=C1[N-]OC[NH+]1C | 85 |
| CC#N.CNC=O | 90 |
| C=CN=O.C=NC | 205 |